Loss of methanethiol, calculated reaction energy (electronic energies, gas phase; products apart; closed-shell steps only; machine-learned potential, ±0.6 kcal/mol)

(reaction energy; kcal/mol)
CSC(N)OCN=O → CS.N=COCN=O: +12.9
C=C1CCC1(N)SC → C=C1CCC1=N.CS: +19.5
CC/C(OC)=C(/O)CS → CCC(=C=O)OC.CS: +29.8
CSC1(CN)CCO1 → CS.NCC1=CCO1: +30.3